[R]COC(=O)OC with hydrazoic acid ([3+2] cycloaddition): calculated barriers against R (gas phase, electronic energies; relative to separate molecules; lowest routes found; from a machine-learned potential, ±3 kJ/mol)

R = ethyl: CCCOC(=O)OC.[N-]=[N+]=N → CCCOC1(OC)NN=NO1

barrier relative to R = H, reaction energy (kJ/mol)
R = H, 0, 101
R = bromo, -2, 96
R = ethyl, 4, 114
R = methylsulfinyl, -2, 76
R = propargyl, -1, 101
(R = H: 173 kJ/mol)